Computed reactions and their energies (gas phase, electronic energies; closed-shell steps only; ±0.7 kcal/mol)

O=C1CCC=NCN1CCl
* C=NC1CC/C(=N/CCl)O1, energy change 14.6 kcal/mol
* C=NCCCC(=O)/N=C/Cl, energy change 20.8 kcal/mol
* O=C=CC/C=N\CNCCl, energy change 35.8 kcal/mol
* C=NCCCC(=O)/N=C\Cl, energy change 19.4 kcal/mol
* OC12CC=CN1CN2CCl, energy change 26.9 kcal/mol